Loss of methanol: 12 computed examples (electronic energies, gas phase; products apart; closed-shell steps only; machine-learned potential)

(reaction energy, barrier; kcal/mol)
- CON1CCOCS1 → C1=NSCOC1.CO: -17.2 ± 0.6, 48.2 ± 2.1
- C=C=C(C)CNCOC → C=C=C(C)CN=C.CO: +15.1 ± 0.6, 59.2 ± 0.6
- CO[C@](N)(O)[C@@H](C)O → CC(O)C(=N)O.CO: +13.1 ± 0.6, 51.4 ± 0.6
- CO/C=N/C(C)(C)O → CO.[C-]#[N+]C(C)(C)O: +28.3 ± 0.6, 79.9 ± 0.6
- CON(C)C(C)N → C=NC(C)N.CO: -15.4 ± 0.5, 56.9 ± 0.5
- CONC1CPN(S)O1 → CO.N=C1CPN(S)O1: -27.8 ± 0.7, 63.2 ± 0.7
- COC(O)OC(=N)C=O → CO.N=C(C=O)OC=O: +11.1 ± 0.6, 46.7 ± 0.6
- CO[C@](N)(O)[C@@H](C)O → CC(O)C(N)=O.CO: +0.7 ± 0.6, 35.5 ± 0.6
- COC[C@H](OC)[C@H](F)OC → CO.CO/C=C/C(F)OC: +12.4 ± 0.7, 75.2 ± 0.7
- COC(C)(O)C1C=C1 → C=C(O)C1C=C1.CO: +20.7 ± 0.3, 65.1 ± 0.3
- CO[C@](C)(O)[C@](C)(F)NO → CC(=O)C(C)(F)NO.CO: +13.6 ± 0.7, 47.2 ± 0.7
- C=C(/C=N/OC)OC → C=C(C#N)OC.CO: -22.4 ± 0.6, 59.4 ± 0.6